Calculated reactions, lowest barriers found (gas phase, electronic energies; reactants and products apart; closed-shell steps only)

# C/C=C/[SiH2]C(OC)ON
→ CO[C@@H]1ON[C@H](C)C[SiH2]1: Ea = 51.0 ± 0.6 kcal/mol, ΔE = -14.8 ± 0.6 kcal/mol

# C1=C2CN2CC1.CB1SC1N=O
→ CB1S[C@@H]1N([O-])[C@@H]1CC[N+]2=C1C2: Ea = 11.4 ± 0.8 kcal/mol, ΔE = -9.6 ± 2.2 kcal/mol

# C=CC1=C(OC)CCC1(C)Br
→ CC/C=C1\C(=O)CCC1(C)Br: Ea = 56.1 ± 0.8 kcal/mol, ΔE = -21.8 ± 0.8 kcal/mol
→ C=CC1=CCCC1(C)Br.C=O: Ea = 98.5 ± 0.8 kcal/mol, ΔE = 13.8 ± 0.8 kcal/mol
→ COC1=C2CCCC2(Br)CC1: Ea = 105.9 ± 0.8 kcal/mol, ΔE = -12.2 ± 0.8 kcal/mol

# C=C(C)NC#CC#CBr
→ CC(C)=NC#CC#CBr: Ea = 61.4 ± 0.6 kcal/mol, ΔE = -6.9 ± 0.6 kcal/mol
→ C#CC.N=C=CC#CBr: Ea = 65.1 ± 0.6 kcal/mol, ΔE = 27.4 ± 0.6 kcal/mol
→ CC1=NC=C(C#CBr)C1: Ea = 69.7 ± 0.7 kcal/mol, ΔE = -39.3 ± 0.6 kcal/mol